Lowest calculated barriers found (electronic energies, gas phase; reactants and products apart; from a machine-learned potential)

reaction, reaction energy, barrier (kJ/mol)
C#[N+][O-].COCCCl -> COC(/C=N\O)CCl | -141 ± 2 | 210 ± 3
C#[N+][O-].COCCCl -> COCC(Cl)/C=N\O | -136 ± 2 | 211 ± 2
C#[N+][O-].COCCCl -> COCCO/N=C\Cl | -98 ± 2 | 219 ± 2
C#[N+][O-].COCCCl -> C#N.C[O+]([O-])CCCl | +191 ± 2 | 388 ± 9